Computed reactions and their energies (gas phase, no zero-point energy; reactants and products apart; closed-shell steps only; machine-learned potential)

{
 "reactant": "C/C=C(\\C(O)C#N)C(C)(C)O",
 "reactions_kj_mol": [
  {
   "product": "C/C=C1\\C(O)C(=N)OC1(C)C",
   "reaction_energy": -34,
   "error": 3
  },
  {
   "product": "C#N.C=C/C(=C/O)C(C)(C)O",
   "reaction_energy": 118,
   "error": 3,
   "type": "loss of hydrogen cyanide"
  },
  {
   "product": "C=C/C(=C\\C#N)C(C)(C)O.O",
   "reaction_energy": 36,
   "error": 3,
   "type": "loss of water"
  },
  {
   "product": "C/C=C/C(C)(C)O.N#CC=O",
   "reaction_energy": 96,
   "error": 3
  },
  {
   "product": "C/C=C\\C(O)C#N.CC(C)=O",
   "reaction_energy": 60,
   "error": 3,
   "type": "loss of acetone"
  },
  {
   "product": "C.C/C=C(/C(C)=O)C(O)C#N",
   "reaction_energy": 24,
   "error": 3,
   "type": "loss of methane"
  },
  {
   "product": "C/C=C\\C(O)C#N.C=C(C)O",
   "reaction_energy": 106,
   "error": 3
  }
 ]
}


{
 "reactant": "C[C@@H]1S[C@@H]2CO[C@@]1(C)N2",
 "reactions_kj_mol": [
  {
   "product": "C[C@H](S)[C@]1(C)N=CCO1",
   "reaction_energy": 25,
   "error": 3
  },
  {
   "product": "CCSC1COC(C)=N1",
   "reaction_energy": 0,
   "error": 3
  }
 ]
}


{
 "reactant": "CC#CC(=O)F.NC(=O)C1(F)SS1=O",
 "reactions_kj_mol": [
  {
   "product": "CC(=C=C([O-])F)C(F)(S[S+]=O)C(N)=O",
   "reaction_energy": 57,
   "error": 9
  }
 ]
}


{
 "reactant": "C[C@@H]1N[Si@H]1C.N=C=C1NC1=O",
 "reactions_kj_mol": [
  {
   "product": "C[C@@H]1N[Si@]1(C)OC1=C(C=N)N1",
   "reaction_energy": -146,
   "error": 3,
   "type": "addition"
  }
 ]
}